Calculated barriers (electronic energies, gas phase)

Start: C=CCO/C=C/C#N

| product | barrier (eV) |
|---|---|
| C=CCC(C#N)C=O | 1.36 ± 0.03 |
| C=CC.N#CC=C=O | 2.00 ± 0.02 |
| C=C[CH-]/[O+]=C\CC#N | 2.53 ± 0.02 |
| N#CCC1C=CCO1 | 4.07 ± 0.02 |
| C=C[C@@H]1O[C@@H]1C=C=N | 4.26 ± 0.03 |
| C=CCOC=C=C=N | 4.55 ± 0.02 |

---

Start: C=COCC(=C)C(C)C

| product | barrier (eV) |
|---|---|
| C=C(CCC=O)C(C)C | 1.40 ± 0.02 |
| CC(C)C1=COCCC1 | 3.04 ± 0.02 |
| CC1C=C(C(C)C)CO1 | 3.90 ± 0.02 |
| C=C1COCCCC1C | 4.69 ± 0.02 |

---

Start: C=C(C#N)CO/C=C\O

| product | barrier (eV) |
|---|---|
| C=C(C#N)CC(O)C=O | 1.11 ± 0.03 |
| O[C@@H]1N=C=C2CO[C@H]1C2 | 2.08 ± 0.03 |
| C=C(C#N)COC[C]O | 2.91 ± 0.03 |
| C=C(C#N)COCC=O | 3.16 ± 0.03 |

---

Start: C=C(CO/C=C/C=O)OC(C)=O

| product | barrier (eV) |
|---|---|
| C=C(CC(C=O)C=O)OC(C)=O | 1.44 ± 0.02 |

---

Start: C=C(N)CO/C=C/OC(F)(F)F

| product | barrier (eV) |
|---|---|
| C=C(N)CC(C=O)OC(F)(F)F | 1.31 ± 0.04 |

---

Start: C=COCC(=C)C=O

| product | barrier (eV) |
|---|---|
| C=C(C=O)CCC=O | 1.44 ± 0.01 |
| C=C(C)C=O.C=C=O | 2.23 ± 0.01 |
| C=C(C=O)[CH-]/[O+]=C\C | 2.37 ± 0.01 |
| C=C1COCCC1=O | 2.49 ± 0.01 |
| C=C1C/C(=C/O)CO1 | 3.72 ± 0.01 |
| O=CC1=CCCOC1 | 4.85 ± 0.01 |

---

Start: C=CCO/C=C/OC

| product | barrier (eV) |
|---|---|
| C=CCC(C=O)OC | 1.21 ± 0.02 |
| C#COCC=C.CO | 3.45 ± 0.01 |

---

Start: C=CCO/C=C/CC(C)=O

| product | barrier (eV) |
|---|---|
| C=CCC(C=O)CC(C)=O | 1.32 ± 0.02 |
| C=CC.CC(=O)CC=C=O | 2.15 ± 0.02 |
| C=CCO[C@@H]1C=C[C@@H](C)O1 | 2.75 ± 0.02 |
| C=CCO/C=C/C=C(\C)O | 2.91 ± 0.02 |
| C=CCOC1CCC(=O)C1 | 2.98 ± 0.09 |
| C=CCO/C=C/C=C(/C)O | 3.13 ± 0.02 |

---

Start: C=C(CCO)CO/C=C/B(O)O

| product | barrier (eV) |
|---|---|
| C=C(CCO)CC(C=O)B(O)O | 1.59 ± 0.04 |
| C=C(C)CCO.O=C=CB(O)O | 2.20 ± 0.04 |

---

Start: C=C(C)CO/C=C/CC(=O)O

| product | barrier (eV) |
|---|---|
| C=C(C)CC(C=O)CC(=O)O | 1.47 ± 0.02 |
| CC1=COCC(CC(=O)O)C1 | 3.10 ± 0.02 |

---

Start: C=CCO/C=C/C1CO1

| product | barrier (eV) |
|---|---|
| C=CC[C@@H](C=O)[C@H]1CO1 | 1.35 ± 0.02 |
| C=CC[C@@H](C=O)[C@@H]1CO1 | 1.60 ± 0.02 |
| C=CCO/C=C/CC=O | 2.08 ± 0.09 |
| C=CCOC/C=C\C=O | 2.08 ± 0.02 |
| C=CC.O=C=CC1CO1 | 2.14 ± 0.02 |
| C=C=C.O=CCC1CO1 | 2.66 ± 0.02 |
| C=CCO/C=C/C(C)=O | 2.72 ± 0.09 |
| C=CCO/C=C/C1[CH-][OH+]1 | 3.16 ± 0.02 |

---

Start: C=CCO/C=C\Oc1ccccc1

| product | barrier (eV) |
|---|---|
| C=CCC(C=O)Oc1ccccc1 | 1.40 ± 0.02 |